Easiest reactions found, calculated (gas phase, electronic energies; relative to separate molecules; products apart, ions in contact; closed-shell steps only)

# NC[Si](CO)(CN=O)ON
* C=[N+]=O.NC[Si](N)([O-])CO, Ea = 46.6 ± 2.1 kcal/mol; ΔE 13.7 ± 2.1 kcal/mol
* NC[Si](N)(CN=O)OCO, Ea = 46.7 ± 2.1 kcal/mol; ΔE -66.2 ± 0.7 kcal/mol
* NC[Si](/C=N\O)(CO)ON, Ea = 52.2 ± 0.7 kcal/mol; ΔE -14.4 ± 0.7 kcal/mol  ([1,3] hydrogen shift)
* NC[Si](O)(CCN=O)ON, Ea = 59.8 ± 2.1 kcal/mol; ΔE -43.4 ± 0.7 kcal/mol
* C[Si](CO)(CNN=O)ON, Ea = 64.0 ± 0.7 kcal/mol; ΔE -12.9 ± 0.7 kcal/mol
* NCC[Si](CO)(N=O)ON, Ea = 76.4 ± 2.1 kcal/mol; ΔE -0.4 ± 2.1 kcal/mol
* NC[Si](CCO)(N=O)ON, Ea = 80.6 ± 2.2 kcal/mol; ΔE -2.0 ± 2.1 kcal/mol

---

# C[SiH2]CCOC(C)C
* C=C.C[SiH2]OC(C)C, Ea = 39.3 ± 0.6 kcal/mol; ΔE -6.3 ± 0.6 kcal/mol  (loss of ethylene)
* C=C[SiH2]C.CC(C)O, Ea = 64.7 ± 0.6 kcal/mol; ΔE 16.8 ± 0.6 kcal/mol
* C=COC(C)C.C[SiH3], Ea = 83.0 ± 0.6 kcal/mol; ΔE 28.1 ± 0.6 kcal/mol

---

# O=C1C/C(=N\Br)[SiH2]S1
* O=CC/C(=N\Br)[SiH]=S, Ea = 51.2 ± 0.6 kcal/mol; ΔE 21.9 ± 0.6 kcal/mol
* O=C=C/C(=N\Br)[SiH2]S, Ea = 54.6 ± 0.6 kcal/mol; ΔE 18.9 ± 0.6 kcal/mol
* O=C1CC(NBr)=[SiH]S1, Ea = 57.0 ± 0.6 kcal/mol; ΔE 30.1 ± 0.6 kcal/mol  ([1,3] hydrogen shift)
* OC1=C/C(=N\Br)[SiH2]S1, Ea = 66.0 ± 0.6 kcal/mol; ΔE 9.2 ± 0.6 kcal/mol  ([1,3] hydrogen shift)

---

# C[C@H]1C[C@]1(C)OC#N
* C=C(C)C(C)N=C=O, Ea = 39.6 ± 0.6 kcal/mol; ΔE -31.2 ± 0.6 kcal/mol
* C=C1CC1C.N=C=O, Ea = 41.4 ± 0.6 kcal/mol; ΔE 5.5 ± 0.6 kcal/mol  (loss of isocyanic acid)
* CC1=C(C)C1.N=C=O, Ea = 44.9 ± 0.6 kcal/mol; ΔE 13.9 ± 0.6 kcal/mol  (loss of isocyanic acid)
* CC1=CC1C.N=C=O, Ea = 45.2 ± 0.6 kcal/mol; ΔE 16.9 ± 0.6 kcal/mol  (loss of isocyanic acid)
* C=C1CC1C.N#CO, Ea = 57.1 ± 0.6 kcal/mol; ΔE 30.2 ± 0.6 kcal/mol
* C[C@]12C[C@@]1(C)N[C]O2, Ea = 74.1 ± 0.6 kcal/mol; ΔE 12.7 ± 0.6 kcal/mol
* C[C@H]1[C@@H]2C(=N)O[C@]12C, Ea = 90.8 ± 0.6 kcal/mol; ΔE 1.9 ± 0.6 kcal/mol

---

# C/N=C(CS)\C(=C/O)CN
* CN/C(CS)=C(\C=O)CN, Ea = 24.9 ± 0.7 kcal/mol; ΔE -16.3 ± 0.7 kcal/mol  ([1,5] hydrogen shift)
* C/N=C(\C=C/O)CS.C=N, Ea = 101.3 ± 0.7 kcal/mol; ΔE 23.4 ± 0.7 kcal/mol

---

# CSC12C=C1C2.NP/N=C\F
* CSC1=CC(NP/N=C\F)C1, Ea = 14.1 ± 0.8 kcal/mol; ΔE -64.5 ± 0.8 kcal/mol
* CS[C@]12C=C1[C@H]2[C@H](F)NPN, Ea = 24.6 ± 0.8 kcal/mol; ΔE -21.7 ± 0.8 kcal/mol  (addition)

---

# CC(F)(S)C(C)(C)Cl
* CC(=S)C(C)(C)Cl.F, Ea = 44.5 ± 0.6 kcal/mol; ΔE 10.8 ± 0.6 kcal/mol  (loss of hydrogen fluoride)
* CC(C)(S)C(C)(F)Cl, Ea = 47.2 ± 0.6 kcal/mol; ΔE -1.4 ± 0.6 kcal/mol
* C=C(C)C(C)(F)S.Cl, Ea = 51.1 ± 0.6 kcal/mol; ΔE 18.7 ± 0.6 kcal/mol  (loss of hydrogen chloride)
* C=C(S)C(C)(C)Cl.F, Ea = 55.3 ± 0.6 kcal/mol; ΔE 14.2 ± 0.6 kcal/mol  (loss of hydrogen fluoride)
* C=C(F)C(C)(C)Cl.S, Ea = 68.8 ± 0.6 kcal/mol; ΔE 22.0 ± 0.6 kcal/mol  (loss of hydrogen sulfide)
* CC(C)Cl.CC(F)=S, Ea = 79.5 ± 0.6 kcal/mol; ΔE 15.8 ± 0.6 kcal/mol

---

# CO[C@]1(Br)OC[C@@H]1C
* COC(=O)C(C)CBr, Ea = 48.5 ± 0.6 kcal/mol; ΔE -32.9 ± 0.6 kcal/mol
* C=CC.COC(=O)Br, Ea = 55.8 ± 0.6 kcal/mol; ΔE -4.1 ± 0.6 kcal/mol  (retro-[2+2] cycloaddition)
* C/C=C(/Br)OC.C=O, Ea = 58.6 ± 0.6 kcal/mol; ΔE 22.7 ± 0.6 kcal/mol  (retro-[2+2] cycloaddition)
* COCC(C)C(=O)Br, Ea = 70.0 ± 0.6 kcal/mol; ΔE -17.4 ± 0.6 kcal/mol
* CO/C(Br)=C(/C)CO, Ea = 95.6 ± 0.6 kcal/mol; ΔE 2.7 ± 0.6 kcal/mol

---

# COC(C)COCO
* C=O.COC(C)CO, Ea = 48.3 ± 0.3 kcal/mol; ΔE 14.9 ± 0.3 kcal/mol  (loss of formaldehyde)
* C=CCOCO.CO, Ea = 71.6 ± 0.3 kcal/mol; ΔE 19.1 ± 0.3 kcal/mol  (loss of methanol)
* C.CC(=O)COCO, Ea = 88.2 ± 2.0 kcal/mol; ΔE -5.4 ± 0.3 kcal/mol  (loss of methane)
* CC(CO)OCCO, Ea = 102.7 ± 0.3 kcal/mol; ΔE -5.7 ± 0.3 kcal/mol

---

# CS/C(CO)=C(\N)C=C(N)N
* C=C(SC)/C(N)=C/C(=N)N.O, Ea = 44.5 ± 0.8 kcal/mol; ΔE 6.8 ± 0.8 kcal/mol  (loss of water)
* CS/C(CO)=C(N)/C=C(/[NH-])[NH3+], Ea = 49.0 ± 0.8 kcal/mol; ΔE 31.8 ± 0.8 kcal/mol  ([1,3] hydrogen shift)
* CSC(CO)C(=N)C=C(N)N, Ea = 57.8 ± 0.8 kcal/mol; ΔE -2.6 ± 0.8 kcal/mol  ([1,3] hydrogen shift)
* CS/C(CO)=C(\N)CC(=N)N, Ea = 59.2 ± 0.8 kcal/mol; ΔE -5.0 ± 0.8 kcal/mol
* C.N=C(C=C(N)N)C(=S)CO, Ea = 66.6 ± 2.1 kcal/mol; ΔE 16.7 ± 0.8 kcal/mol  (loss of methane)
* CSC1=C(N)C(C(N)N)OC1, Ea = 78.0 ± 0.8 kcal/mol; ΔE 0.6 ± 0.8 kcal/mol

---

# ON1C=C1
* OC1C=N1, Ea = 22.6 ± 0.3 kcal/mol; ΔE -56.3 ± 0.3 kcal/mol  ([1,3] shift of a group)
* [O-][N+]1=CC1, Ea = 60.2 ± 0.5 kcal/mol; ΔE -6.4 ± 0.3 kcal/mol  ([1,3] hydrogen shift)

---

# C=C1N=CC/C(=C/O)C1(S)Cl
* C=C1N=CCC(C=O)=C1S.Cl, Ea = 16.8 ± 0.8 kcal/mol; ΔE -3.6 ± 0.8 kcal/mol  (loss of hydrogen chloride)
* C=C1N=CC/C(=C/O)C1=S.Cl, Ea = 21.6 ± 0.8 kcal/mol; ΔE -3.7 ± 0.8 kcal/mol  (loss of hydrogen chloride)
* C=C1N=CC/C(=C/O)[C-]1[SH+]Cl, Ea = 33.3 ± 0.8 kcal/mol; ΔE 19.1 ± 0.8 kcal/mol  ([1,2] shift of a group)
* C=C1N=CCC(C=O)=C1Cl.S, Ea = 33.9 ± 0.8 kcal/mol; ΔE 0.4 ± 0.8 kcal/mol  (loss of hydrogen sulfide)
* CC1=NC=C/C(=C/O)C1(S)Cl, Ea = 61.5 ± 0.8 kcal/mol; ΔE -10.4 ± 0.8 kcal/mol  ([1,5] hydrogen shift)